Calculated reaction path (gas phase, electronic energies; ±3 kJ/mol)

CCC1(O)P(Cl)C1(C)C → CCC(=O)C(C)(C)PCl

21
reactant, positions in Å
C 2.173 -0.541 0.145
C 1.242 -0.193 -1.011
C 0.108 0.697 -0.569
O 0.531 1.948 -0.088
P -1.509 0.824 -1.532
Cl -1.503 -0.863 -2.737
C -1.076 0.165 0.174
C -1.179 -1.312 0.467
C -1.644 1.028 1.283
H 2.556 0.361 0.619
H 1.650 -1.123 0.903
H 3.019 -1.129 -0.207
H 1.798 0.337 -1.791
H 0.853 -1.095 -1.477
H 0.974 2.404 -0.808
H -2.224 -1.593 0.582
H -0.749 -1.933 -0.314
H -0.666 -1.532 1.405
H -1.676 2.081 1.016
H -2.653 0.695 1.521
H -1.026 0.931 2.178

21
transition state, 148 kJ/mol above the reactant
C 2.184 -0.535 0.708
C 1.450 -0.430 -0.638
C 0.344 0.548 -0.514
O 0.686 1.768 -0.786
P -2.013 0.965 -1.562
Cl -1.139 -0.162 -3.136
C -1.013 0.217 -0.106
C -1.264 -1.260 0.144
C -1.477 1.072 1.086
H 2.609 0.426 0.989
H 1.514 -0.864 1.501
H 2.992 -1.258 0.623
H 2.130 -0.093 -1.417
H 1.038 -1.395 -0.922
H -0.188 2.232 -0.975
H -2.298 -1.380 0.459
H -1.128 -1.840 -0.767
H -0.616 -1.664 0.926
H -1.241 2.127 0.967
H -2.558 0.973 1.177
H -1.014 0.710 2.005

21
product, -36 kJ/mol relative to the reactant
C 2.347 -0.889 0.377
C 1.407 -0.501 -0.765
C 0.504 0.630 -0.321
O 0.955 1.753 -0.224
P -2.042 0.863 -1.403
Cl -1.181 -0.162 -2.979
C -0.961 0.364 0.029
C -1.270 -1.087 0.398
C -1.396 1.305 1.160
H 2.922 -0.023 0.699
H 1.796 -1.269 1.237
H 3.038 -1.664 0.053
H 1.986 -0.123 -1.606
H 0.837 -1.360 -1.106
H -1.381 2.086 -1.639
H -2.307 -1.169 0.721
H -1.129 -1.768 -0.440
H -0.636 -1.416 1.221
H -1.145 2.337 0.931
H -2.469 1.221 1.338
H -0.877 1.028 2.078

Changing bonds at start, saddle and product (Å; atoms numbered as listed): C3-P5 1.89, 2.61, 2.78; O4-H15 0.96, 1.01, 2.75; P5-H15 3.03, 2.30, 1.41


CC1=NC2=C[C@@H]2[C@H](F)C1=O → CC(=C=O)N=C=C/C=C\F

16
reactant, positions in Å
C 0.019 1.678 -1.917
C 0.061 0.880 -0.661
N 0.392 1.425 0.458
C 0.367 0.508 1.489
C 0.939 -0.361 2.260
C -0.439 -0.714 1.718
C -0.567 -1.492 0.434
F 0.250 -2.606 0.397
C -0.201 -0.619 -0.796
O -0.106 -1.130 -1.887
H 0.232 2.718 -1.690
H -0.957 1.590 -2.392
H 0.750 1.291 -2.627
H 1.835 -0.783 2.674
H -1.307 -0.690 2.368
H -1.594 -1.830 0.276

16
transition state, 147 kJ/mol above the reactant
C -0.311 1.751 -1.808
C 0.277 0.819 -0.786
N 0.543 1.292 0.444
C 0.956 0.525 1.366
C 0.861 -0.420 2.271
C -0.439 -0.831 1.712
C -0.532 -1.639 0.584
F 0.391 -2.620 0.444
C 0.146 -0.566 -1.029
O 0.350 -1.367 -1.876
H -0.116 2.771 -1.486
H -1.388 1.626 -1.912
H 0.142 1.584 -2.785
H 1.592 -0.929 2.871
H -1.296 -0.194 1.899
H -1.498 -1.939 0.196

16
product, -42 kJ/mol relative to the reactant
C 0.593 2.844 -1.770
C 0.569 1.422 -1.305
N 0.296 1.177 0.064
C 0.224 0.090 0.620
C 0.126 -1.022 1.325
C -1.130 -1.728 1.507
C -1.252 -2.853 2.208
F -0.187 -3.422 2.800
C 0.803 0.400 -2.112
O 1.007 -0.521 -2.792
H 1.359 3.405 -1.234
H -0.371 3.318 -1.586
H 0.807 2.901 -2.835
H 1.024 -1.417 1.781
H -2.029 -1.329 1.061
H -2.165 -3.399 2.370

Changing bonds at start, saddle and product (Å; atoms numbered as listed): C4-C6 1.48, 1.97, 2.43; C7-C9 1.55, 2.05, 5.78


C=C(OC)/C(Br)=C(/C)N → CO/C(C)=C(\Br)C(C)=N ([1,5] hydrogen shift)

19
reactant, positions in Å
C -0.352 -1.332 1.199
C 0.115 -0.106 0.913
O 0.117 0.947 1.766
C -0.296 0.681 3.092
C 0.684 0.248 -0.392
Br 2.347 1.160 -0.318
C 0.132 -0.024 -1.591
C 0.766 0.375 -2.889
N -1.054 -0.740 -1.725
H -0.808 -1.576 2.145
H -0.249 -2.113 0.463
H -0.158 1.606 3.641
H -1.348 0.387 3.125
H 0.313 -0.110 3.535
H 0.770 1.459 -3.001
H 1.801 0.042 -2.929
H 0.228 -0.066 -3.725
H -1.605 -0.463 -2.520
H -1.598 -0.827 -0.879

19
transition state, 109 kJ/mol above the reactant
C -0.838 -1.076 0.896
C 0.142 -0.046 0.818
O 0.402 0.805 1.824
C -0.093 0.489 3.118
C 0.781 0.241 -0.392
Br 2.194 1.501 -0.392
C 0.195 -0.122 -1.625
C 0.643 0.536 -2.897
N -0.791 -1.004 -1.646
H -1.493 -1.057 1.757
H -0.461 -2.072 0.676
H 0.418 1.163 3.796
H -1.167 0.658 3.179
H 0.129 -0.545 3.377
H 0.548 1.619 -2.832
H 1.693 0.318 -3.077
H 0.060 0.168 -3.738
H -1.322 -0.980 -2.509
H -1.236 -1.054 -0.426

19
product, 4 kJ/mol relative to the reactant
C -1.094 -0.865 0.916
C 0.113 -0.003 0.744
O 0.692 0.525 1.849
C 0.173 0.196 3.128
C 0.661 0.315 -0.448
Br 2.153 1.490 -0.445
C 0.224 -0.165 -1.773
C 0.390 0.772 -2.940
N -0.265 -1.345 -1.876
H -1.804 -0.389 1.591
H -0.818 -1.833 1.338
H 0.853 0.653 3.838
H -0.825 0.606 3.274
H 0.152 -0.881 3.289
H 0.009 1.765 -2.701
H 1.443 0.887 -3.190
H -0.137 0.379 -3.806
H -0.554 -1.510 -2.839
H -1.560 -1.052 -0.041

Bond lengths, start to saddle to product (Å; atoms in order): N9-H19 1.01, 1.30, 2.26; C1-H19 2.47, 1.38, 1.08